Lowest calculated barriers found (gas phase, no zero-point energy; reactants and products apart; closed-shell steps only)

product, reaction energy, barrier (kJ/mol)

From N[Si@H]1O[C@@H]1C#CO
N[SiH](O)C=C=C=O	-188 ± 2	133 ± 2
[NH2+]=[Si-]OC=C=CO	-82 ± 2	159 ± 2
N[Si](=O)C=C=CO	-157 ± 2	191 ± 2
C#CC=O.N[SiH]=O	-27 ± 2	243 ± 2

* * *

From C#CCC(N)=O.CS
C#CCC(=N)O.CS	+49 ± 2	72 ± 2
C=C(CC(N)=O)SC	-158 ± 2	251 ± 2

* * *

From COCC(C)OCCO
C=CCOC.OCCO	+80 ± 2	309 ± 2
C/C=C/OC.OCCO	+54 ± 2	316 ± 2
C=COC(C)COC.O	+41 ± 2	320 ± 2
CCO.COCC(C)=O	+4 ± 2	371 ± 8
C.CC(C=O)OCCO	+6 ± 2	393 ± 8
C=O.COCC(C)OC	+92 ± 2	402 ± 2
CO.C[C@H]1C[C@H](O)CO1	-14 ± 2	427 ± 2

* * *

From C/N=N/C(=S)C1=CN1
C/N=N/C1=C(C=N)S1	-96 ± 2	50 ± 2
C/N=N/C(S)=C1C=N\1	-90 ± 2	79 ± 2

* * *

From CCNC(C)=O.O=CO
C=C(NCC)OC(O)O	+109 ± 3	178 ± 3
CCN(C(C)=O)C(O)O	-2 ± 3	197 ± 3
CC/N=C(/C)OC(O)O	+76 ± 3	206 ± 3
CCN(C=O)C(C)=O.O	+2 ± 3	215 ± 3
CCNC(=O)CC=O.O	+39 ± 3	326 ± 3

* * *

From C=C(NC)N(C=O)/N=C(/C)F
C/C(F)=N/N=C/O.C=C=NC	+142 ± 3	202 ± 3
C/C(F)=N/N=C\O.C=C=NC	+133 ± 3	233 ± 3
C=C(F)NN(C=O)C(=C)NC	+49 ± 3	299 ± 3
C#CNC.CC(F)/N=N\C=O	+285 ± 3	402 ± 3